Loss of ethane: 8 computed examples (gas phase, no zero-point energy; products apart; closed-shell steps only)

barrier, reaction energy in eV
- CCS/N=C\O → CC.O=CN=S: 2.80 ± 0.02, 1.81 ± 0.09
- CCC(S)(CN)C/C=N/C → C/N=C/CC(=S)CN.CC: 3.29 ± 0.03, 0.83 ± 0.03
- CCOCC(O)(O)CC → CC.CCOCC(=O)O: 3.61 ± 0.02, 0.10 ± 0.02
- C=C(C)[C@](C)(O)[C@@](O)(F)CC → C=C(C)C(C)(O)C(=O)F.CC: 3.74 ± 0.03, 0.39 ± 0.03
- C=C(OC=N)C(O)CC → C=C(C=O)OC=N.CC: 4.13 ± 0.03, 0.66 ± 0.03
- CCC(N)(SC)P(C)C → CC.CSC(=N)P(C)C: 4.29 ± 0.03, 0.49 ± 0.03
- C=C(C)C(=O)NCCC → C=NC(=O)C(=C)C.CC: 4.52 ± 0.03, 1.35 ± 0.03
- CC[C@]1(C)OCC[C@@H](C)[C@@H]1O → C=C1OCC[C@@H](C)[C@@H]1O.CC: 5.06 ± 0.02, 1.02 ± 0.02